Reactions found by calculation (electronic energies, gas phase; products apart; ±0.04 eV)

N#Cc1ccc(CC(=O)[CH:1]([OH:2])[Cl:3])cc1>>N#Cc1ccc(CC(=O)[CH:1]=[O:2])cc1.[ClH:3]
broken C1–Cl3, O2–H4; formed Cl3–H4
activation energy 1.98 eV, ΔE = +0.65 eV

N#Cc1cc[c:2](CC(=O)C(Cl)[OH:1])[cH:3]c1>>N#CC1=C[CH2:3][C@:2]2(C=C1)CC(=O)[C@H](Cl)[O:1]2
broken O1–H4; formed O1–C2, C3–H4
activation energy 2.88 eV, ΔE = +1.16 eV

N#Cc1ccc([CH2:4][C:3](=O)[CH:1](Cl)[OH:2])cc1>>Cl[CH:1]=[O:2].N#Cc1ccc([CH3:4])cc1.[O+]#[C-:3]
broken C1–C3, O2–H5, C3–C4; formed C4–H5
activation energy 3.06 eV, ΔE = +0.67 eV

N#Cc1ccc([CH2:3][C:1](C(O)Cl)=[O:2])[cH:4]c1>>N#CC1=C[C@H:4]2C(=[CH:3][C@@H:1]([C@@H](O)Cl)[O:2]2)C=C1
broken C3–H5; formed C1–H5, O2–C4
activation energy 3.42 eV, ΔE = +1.54 eV

N#Cc1ccc([CH2:1]C(=O)C(O)Cl)[cH:2]c1>>N#CC1=C[CH2:2]/C(=[CH:1]\C(=O)C(O)Cl)C=C1
broken C1–H3; formed C2–H3
activation energy 4.08 eV, ΔE = +1.09 eV

N#Cc1ccc(C[C:3](=O)[CH:1](Cl)[OH:2])cc1>>Cl[CH:1]=[O:2].N#Cc1ccc(C[CH:3]=O)cc1
broken C1–C3, O2–H4; formed C3–H4
activation energy 4.22 eV, ΔE = +0.76 eV